Calculated reactions, lowest barriers found (gas phase, electronic energies; products apart; closed-shell steps only)

reactant: C[C@H](CO)[C@](C)(F)C(Cl)Cl
product: C=C(C)C(C)(F)C(Cl)Cl.O
barrier: 69.1 ± 0.7 kcal/mol
reaction energy: +10.1 ± 0.7 kcal/mol

reactant: C[C@H](CO)[C@](C)(F)C(Cl)Cl
product: C/C(CO)=C(\C)C(Cl)Cl.F
barrier: 71.7 ± 0.7 kcal/mol
reaction energy: +13.9 ± 0.7 kcal/mol

reactant: C[C@H](CO)[C@](C)(F)C(Cl)Cl
product: C=O.CCC(C)(F)C(Cl)Cl
barrier: 95.0 ± 0.7 kcal/mol
reaction energy: +16.4 ± 0.7 kcal/mol

* * *

reactant: O=C=NC1=CCC(F)CC1
product: O=C/N=C1/[C@@H]2C[C@@H](F)C[C@H]12
barrier: 73.1 ± 2.1 kcal/mol
reaction energy: +43.5 ± 0.7 kcal/mol

reactant: O=C=NC1=CCC(F)CC1
product: C=CC(C/C=C/F)N=C=O
barrier: 96.2 ± 0.7 kcal/mol
reaction energy: +29.6 ± 0.7 kcal/mol

* * *

reactant: C/C=N/C(CC)C(O)=S
product: C/C=N/C(CC)C(=O)S
barrier: 30.4 ± 0.6 kcal/mol
reaction energy: -2.5 ± 0.6 kcal/mol

reactant: C/C=N/C(CC)C(O)=S
product: CC/C=N/CC.O=C=S
barrier: 51.0 ± 0.6 kcal/mol
reaction energy: -6.7 ± 0.6 kcal/mol

reactant: C/C=N/C(CC)C(O)=S
product: CC#N.CC/C=C(\O)S
barrier: 52.0 ± 0.6 kcal/mol
reaction energy: +14.9 ± 0.6 kcal/mol

reactant: C/C=N/C(CC)C(O)=S
product: C=C.CC/N=C/C(O)=S
barrier: 60.1 ± 0.6 kcal/mol
reaction energy: +27.6 ± 0.6 kcal/mol

reactant: C/C=N/C(CC)C(O)=S
product: CC[C@H]1N=C(C)S[C@H]1O
barrier: 62.2 ± 0.6 kcal/mol
reaction energy: -10.8 ± 0.6 kcal/mol

reactant: C/C=N/C(CC)C(O)=S
product: C=CNC(CC)C(O)=S
barrier: 71.1 ± 0.6 kcal/mol
reaction energy: +4.8 ± 0.6 kcal/mol

* * *

reactant: C=C(C)N(C)OC(N)CC
product: C=NC(=C)C.CCC(N)O
barrier: 60.6 ± 0.7 kcal/mol
reaction energy: -15.1 ± 0.7 kcal/mol

* * *

reactant: CC1(C)O/C1=N\C=C=S
product: CC(C)=C([O-])/N=C/C#[S+]
barrier: 20.0 ± 0.6 kcal/mol
reaction energy: +5.7 ± 2.1 kcal/mol

reactant: CC1(C)O/C1=N\C=C=S
product: CC(C)=O.[C-]#[N+]C=C=S
barrier: 30.3 ± 0.6 kcal/mol
reaction energy: +5.1 ± 0.6 kcal/mol

* * *

reactant: CC(=S)C(F)O/C=C/P
product: C/C(=C\F)SC(P)C=O
barrier: 26.0 ± 0.6 kcal/mol
reaction energy: -7.0 ± 0.6 kcal/mol

reactant: CC(=S)C(F)O/C=C/P
product: CC(=S)C(F)OCC=P
barrier: 59.0 ± 0.7 kcal/mol
reaction energy: +2.7 ± 0.6 kcal/mol

reactant: CC(=S)C(F)O/C=C/P
product: C=C(S)C(F)O/C=C/P
barrier: 63.4 ± 0.6 kcal/mol
reaction energy: +4.3 ± 0.6 kcal/mol

reactant: CC(=S)C(F)O/C=C/P
product: C/C(S)=C(\F)O/C=C/P
barrier: 68.2 ± 0.6 kcal/mol
reaction energy: +6.2 ± 0.6 kcal/mol

* * *

reactant: C=C1NCOC1(C)CC
product: C=C(CC)C(=C)NCO
barrier: 67.9 ± 0.6 kcal/mol
reaction energy: +10.0 ± 0.7 kcal/mol

reactant: C=C1NCOC1(C)CC
product: C=NC(=C)C(C)(O)CC
barrier: 69.3 ± 0.6 kcal/mol
reaction energy: +10.3 ± 0.6 kcal/mol

reactant: C=C1NCOC1(C)CC
product: CC[C@]1(C)OCN2C[C@@H]21
barrier: 72.2 ± 0.6 kcal/mol
reaction energy: +11.2 ± 0.6 kcal/mol

reactant: C=C1NCOC1(C)CC
product: CCC1(C)OCCC1=N
barrier: 73.7 ± 2.1 kcal/mol
reaction energy: -7.5 ± 0.6 kcal/mol

reactant: C=C1NCOC1(C)CC
product: CC/C(C)=C(\C)NC=O
barrier: 74.9 ± 2.1 kcal/mol
reaction energy: -13.8 ± 0.7 kcal/mol

* * *

reactant: C1CSONO1
product: [O-][NH+]1OCCS1
barrier: 33.3 ± 2.1 kcal/mol
reaction energy: +6.9 ± 0.4 kcal/mol

reactant: C1CSONO1
product: O=NOCCS
barrier: 33.3 ± 2.1 kcal/mol
reaction energy: -21.9 ± 0.4 kcal/mol

reactant: C1CSONO1
product: N=O.O=S1CC1
barrier: 44.2 ± 0.5 kcal/mol
reaction energy: +14.3 ± 2.0 kcal/mol

reactant: C1CSONO1
product: C=O.C=S.N=O
barrier: 58.6 ± 0.6 kcal/mol
reaction energy: +24.6 ± 2.0 kcal/mol